Computed reactions, easiest found (gas phase, no zero-point energy; products apart; from a machine-learned potential, ±3 kJ/mol)

C[SiH]1CNCN/C1=C\F

| product | reaction energy (kJ/mol) | barrier (kJ/mol) |
|---|---|---|
| C=NC[SiH](C)C(=N)CF | 36 | 225 |
| C=N/C(=C\F)[SiH](C)CN | 56 | 248 |
| C=NC[SiH](C)/C(N)=C/F | 27 | 252 |
| C[SiH]1C=C=NCNC1.F | 74 | 287 |
| C[Si]1(C)NCN/C1=C\F | -122 | 310 |